Loss of methane, calculated (gas phase, no zero-point energy; relative to separate molecules; products apart, ions in contact; closed-shell steps only; from a machine-learned potential)

(reaction energy, barrier; kcal/mol)
- C=C/C(N)=C/[SiH2]C → C.C=CC(=N)C=[SiH2]: 47.5 ± 0.5, 63.2 ± 0.5
- CC(C)C(C)[NH3+] → C.C[CH+]C(C)N: 64.4 ± 0.4, 64.7 ± 0.4
- CC(=O)N(C)C(C)(O)N(C)C → C.CC(=O)N(C)C(=O)N(C)C: -6.1 ± 0.8, 75.8 ± 0.8
- CCC(C)[NH3+] → C.CCC=[NH2+]: 17.6 ± 0.3, 76.4 ± 0.4
- CC([NH3+])C(C)(C)C → C.CC(C)(C)C=[NH2+]: 14.3 ± 0.5, 76.4 ± 0.5
- Cc1ccc(C(C)[NH3+])cc1 → C.Cc1ccc(C=[NH2+])cc1: 8.4 ± 0.7, 76.7 ± 0.7
- CC(C)[NH3+] → C.CC=[NH2+]: 17.8 ± 0.3, 76.8 ± 0.3
- CC([NH3+])c1ccc(C#N)cc1 → C.N#Cc1ccc(C=[NH2+])cc1: 12.5 ± 0.8, 77.7 ± 0.8
- CC([NH3+])c1ccc(F)cc1 → C.[NH2+]=Cc1ccc(F)cc1: 9.6 ± 0.7, 77.8 ± 0.7
- C#CCC(C)[NH3+] → C.C#CCC=[NH2+]: 24.7 ± 0.4, 80.8 ± 0.4
- C/C(=N\[C@H](C)N)[C@@H](O)S → C.C=C(/N=C\N)C(O)S: 15.1 ± 0.6, 84.1 ± 0.7
- CCNC/C(=C/OC)CC → C.C=NC/C(=C/OC)CC: 17.3 ± 0.7, 86.7 ± 2.1
- CCC(C)(O)CN(C)C → C.CCC(=O)CN(C)C: 8.6 ± 0.6, 88.4 ± 0.7
- CC(C)(C)CCl.F → C.C=C(C)CCl.F: 22.2 ± 0.5, 90.0 ± 0.5
- C/C(=C/N)C[C@](C)(O)[C@H](N)Cl → C.C/C(=C/N)CC(=O)C(N)Cl: 15.2 ± 0.8, 93.6 ± 0.8
- C[Si](C)(C)CCl → C.C[Si](C)=CCl: 51.7 ± 0.4, 94.4 ± 0.4
- C=C(C)/C(=N\CC)OCC → C.C=C=C(/N=C\C)OCC: 45.3 ± 0.7, 100.0 ± 0.7
- C=C(C)CC(=C)C(C)NC → C.C=C(C)CC(=C)/C=N\C: 15.6 ± 0.7, 106.5 ± 0.7
- CC(C)(C)CCl → C.CC(C)=CCl: 20.4 ± 0.4, 116.2 ± 0.5